Lowest calculated barriers found (gas phase, electronic energies; products apart; machine-learned potential)

reaction, barrier, reaction energy (kcal/mol)
C/N=C(\Br)CCO>>Br.C/N=C1/CCO1  34 ± 1  +24 ± 1
C/N=C(\Br)CCO>>C=C(Br)NC.C=O  41 ± 1  +32 ± 1
C/N=C(\Br)CCO>>C=C/C(Br)=N/C.O  64 ± 1  +13 ± 1
C/N=C(\Br)CCO>>CN/C(Br)=C/CO  73 ± 1  +12 ± 1
C=C(O)C(C)OCC>>C/C=C(/C)O.CC=O  52 ± 1  +6 ± 1
C=C(O)C(C)OCC>>CCOC(C)C(C)=O  60 ± 1  -8 ± 1
C=C(O)C(C)OCC>>C#CC(C)OCC.O  84 ± 1  +33 ± 1
C=C(O)C(C)OCC>>C=C=O.CCOCC  93 ± 1  +20 ± 1
CC(F)C1=CNCO1>>C=[NH+]/C=C(\[O-])C(C)F  22 ± 1  +6 ± 1
CC(F)C1=CNCO1>>C[C@H](F)[C@H]1[CH-][NH+]=CO1  64 ± 1  +34 ± 1
CC(F)C1=CNCO1>>CC(F)C1=[O+][CH-]NC1  73 ± 1  +41 ± 1
ClC1=COCCO1>>C=C.O=CC(=O)Cl  48 ± 1  +7 ± 1
CC(=O)C1=CONC1>>CC(=O)C1(C=O)CN1  36 ± 2  -21 ± 1
C=C=C(N=C)C(Cl)=C=C=C=S>>C=NC1=C(Cl)C#CC(=S)C1=C  33 ± 1  -6 ± 1
C=C=C(N=C)C(Cl)=C=C=C=S>>C#C/C(N=C)=C(/Cl)C=C=C=S  40 ± 1  -10 ± 1
C=C=C(N=C)C(Cl)=C=C=C=S>>C#C/C(=N\C)C(Cl)=C=C=C=S  41 ± 1  -1 ± 1
O=C1OCC[SiH](Br)S1>>C=C.O=C=O.S=[SiH]Br  42 ± 1  +24 ± 1
O=C1OCC[SiH](Br)S1>>S=C1OCC[SiH](Br)O1  42 ± 1  +2 ± 1
O=C1OCC[SiH](Br)S1>>O=COCC[Si](=S)Br  54 ± 1  +5 ± 1
O=C1OCC[SiH](Br)S1>>C=C[SiH](Br)SC(=O)O  63 ± 1  +5 ± 1
CC1=C=CC(N)ON1>>C#CC(C)=N.NC=O  12 ± 1  -52 ± 1